Isomers, calculated energies in kcal/mol (gas phase, no zero-point energy; best shapes found)

isomer,energy
C=C=NCCC(C)=N,0.0
C#CNCCC(C)=N,16.3 ± 0.6
CC1(N)C=C=NCC1,17.9 ± 0.6

isomer,energy
CNNC(=O)/C=C1\CS1,0.0
CNN/C(O)=C/C1=CS1,42.1 ± 0.6
CNNc1cc([S-])c[oH+]1,66.4 ± 0.6

isomer,energy
C#CSC(N)NCN,0.0
NC=C=CSNCN,2.3 ± 0.6
C#CC(N)SNCN,5.9 ± 0.6
NCNSC1[C-]=C[NH2+]1,63.9 ± 0.6

isomer,energy
CN[SiH2]N(S)C=C=C=S,0.0
CN[SiH2]/C(C#CS)=N\S,25.2 ± 2.1
CN[SiH2]C(C#CS)N=S,40.3 ± 2.1

isomer,energy
SC1=NCSC1,0.0
SC1CSC=N1,1.0 ± 0.4
C1=NCSCS1,5.8 ± 0.4
C1=NSCCS1,6.9 ± 0.4
S=S1CC=NC1,14.7 ± 0.4
C1SCN2SC12,21.6 ± 0.4

isomer,energy
CC1C(=O)OCN1C,0.0
CC(C=O)N(C)C=O,4.4 ± 0.6
C=CC(=O)OCNC,14.8 ± 0.6
CC1=C(O)OCN1C,27.6 ± 0.6
C=NCO/C(O)=C/C,34.1 ± 0.6
C=NCO/C(O)=C\C,35.9 ± 0.6
CC(=C=O)N(C)CO,35.9 ± 0.6

isomer,energy
FCCC1CCN1,0.0
FCCC1CNC1,2.2 ± 0.5
FCC[C-]1C[NH2+]C1,65.6 ± 0.5

isomer,energy
C=C=C(C)C(=S)CC(=O)C=S,0.0
O=C1C[C@@]2(S)C3=C2C[C@H]1SC3,2.0 ± 0.8
C=C1C(=C)C1(S)/C=C(\O)C=S,21.6 ± 0.8
C=C1C(=C)C1(S)CC(=O)C=S,21.9 ± 0.8

isomer,energy
CN1CC(=O)C=C1N,0.0
CN1CC(O)=CC1=N,8.2 ± 0.6
Cn1cc(O)cc1N,8.8 ± 0.6
CC1(N)C=C(O)C=N1,11.6 ± 0.6
CN1C=C([O-])CC1=[NH2+],28.6 ± 0.6
C[NH+]1C=C(O)C=C1[NH-],46.7 ± 0.6

isomer,energy
C=CSC(Cl)C(=O)SC,0.0
CSC1=C(Cl)SCCO1,4.4 ± 0.7
C=COC(SC)C(=S)Cl,21.1 ± 0.7